Calculated reaction energies (gas phase, electronic energies; products apart; from a machine-learned potential, ±0.6 kcal/mol)

CC[Si@H](C)[C@@](C)(O)S
1. CC[SiH](C)C(C)=S.O; ΔE 9.5 kcal/mol
2. CC[SiH](C)O.C[C]S; ΔE 34.5 kcal/mol
3. CC[SiH](C)C(C)=O.S; ΔE 12.8 kcal/mol
4. CC[C@@](C)(O)[Si@H](C)S; ΔE -17.8 kcal/mol
5. C=C(O)[SiH](C)CC.S; ΔE 18.6 kcal/mol
6. CC/[Si](C)=C(\C)O.S; ΔE 44.5 kcal/mol